Computed reactions, easiest found (gas phase, electronic energies; products apart; closed-shell steps only; machine-learned potential)

FCc1ccnc(-c2ccco2)n1

| product | reaction energy (kcal/mol) | barrier (kcal/mol) | kind |
|---|---|---|---|
| C=C=CC(=O)c1nccc(CF)n1 | 32.5 ± 0.9 | 95.6 ± 0.9 |  |

CSc1ccnc(-c2ccc(F)cc2)n1

| product | reaction energy (kcal/mol) | barrier (kcal/mol) | kind |
|---|---|---|---|
| C=S.Fc1ccc(-c2ncccn2)cc1 | 32.5 ± 1.1 | 119.3 ± 1.1 |  |

CC(C)c1nccc([N+](=O)[O-])n1

| product | reaction energy (kcal/mol) | barrier (kcal/mol) | kind |
|---|---|---|---|
| CC(C)c1nccc(ON=O)n1 | -6.6 ± 0.8 | 52.6 ± 0.8 | [1,2] shift of a group |
| CC(C)C1=NC2=[N+]([O-])OC2C=N1 | 54.6 ± 0.9 | 68.2 ± 0.9 | ring closure (ring of 4) |

CC(=O)c1ccnc(C(N)=O)n1

| product | reaction energy (kcal/mol) | barrier (kcal/mol) | kind |
|---|---|---|---|
| CC(=O)c1ccnc(C(=N)O)n1 | 11.9 ± 0.8 | 48.3 ± 0.8 | [1,3] hydrogen shift |
| CC(=O)C12C=CN=C(N1)C(=O)N2 | 75.6 ± 1.0 | 92.8 ± 0.9 |  |

OCCc1nccc(CO)n1

| product | reaction energy (kcal/mol) | barrier (kcal/mol) | kind |
|---|---|---|---|
| C=C1N=CC=C(CO)N1.C=O | 44.8 ± 0.8 | 47.5 ± 0.8 | loss of formaldehyde |
| OCC1=CC=N[C@H]2[C@H](CO)N12 | 47.6 ± 0.8 | 89.1 ± 2.2 |  |
| C=O.Cc1nccc(CO)n1 | 19.2 ± 0.8 | 93.2 ± 0.8 | loss of formaldehyde |
| OCCc1ncc[c-][n+]1CO | 45.6 ± 0.8 | 109.8 ± 0.8 | [1,2] shift of a group |
| C=O.OCCc1ncccn1 | 22.4 ± 0.8 | 110.1 ± 0.8 | loss of formaldehyde |

COCc1ccnc(CN)n1

| product | reaction energy (kcal/mol) | barrier (kcal/mol) | kind |
|---|---|---|---|
| COCC1=N/C(=C\N)NC=C1 | 21.4 ± 0.8 | 75.0 ± 0.8 | [1,3] hydrogen shift |
| NC[C@H]1N=C[C@@H]2COCC2=N1 | 15.2 ± 0.8 | 91.1 ± 0.8 |  |
| NCC1=NCC2COCC2=N1 | 10.1 ± 0.8 | 119.4 ± 0.8 |  |

NC(=O)c1ccncn1

| product | reaction energy (kcal/mol) | barrier (kcal/mol) | kind |
|---|---|---|---|
| N=C(O)c1ccncn1 | 13.4 ± 0.6 | 49.2 ± 0.6 | [1,3] hydrogen shift |

COc1ncccn1

| product | reaction energy (kcal/mol) | barrier (kcal/mol) | kind |
|---|---|---|---|
| Cn1cccnc1=O | -6.2 ± 0.6 | 60.7 ± 0.6 | shift of a group |
| C1=NC2(CO2)N=CC1 | 40.7 ± 0.6 | 82.6 ± 0.6 |  |
| COc1ncc[c-][nH+]1 | 41.3 ± 0.6 | 88.7 ± 0.6 | [1,2] hydrogen shift |
| COC1C=CN=C=N1 | 66.7 ± 0.6 | 125.2 ± 0.7 | [1,5] shift of a group |

Nc1ccc(-c2ccncn2)cc1

| product | reaction energy (kcal/mol) | barrier (kcal/mol) | kind |
|---|---|---|---|
| N=C1C=CC(c2ccncn2)=CC1 | 28.7 ± 0.9 | 81.1 ± 0.9 | hydrogen shift |
| C1=C[C@H]2N[C@H]2C=C1c1ccncn1 | 45.0 ± 0.9 | 86.9 ± 2.2 |  |

CC(=O)Oc1nccc(C(=O)O)n1

| product | reaction energy (kcal/mol) | barrier (kcal/mol) | kind |
|---|---|---|---|
| C=C=O.O=C(O)c1ccnc(=O)[nH]1 | 29.2 ± 0.9 | 43.8 ± 0.9 | loss of ketene |
| C=C=O.O=C(O)c1cc[nH]c(=O)n1 | 31.7 ± 0.9 | 44.3 ± 0.9 | loss of ketene |
| CC(=O)OC1=NC2(CC=N1)OC2=O | 52.5 ± 0.9 | 72.4 ± 0.9 |  |
| CC(=O)OC1(C(=O)O)C=CN=C=N1 | 65.6 ± 0.9 | 94.0 ± 0.9 | [3,3] sigmatropic shift |

CC(=O)Cc1nccc([Si](C)(C)C)n1

| product | reaction energy (kcal/mol) | barrier (kcal/mol) | kind |
|---|---|---|---|
| C=C1N=CC(C(C)=O)C([Si](C)(C)C)=N1 | 27.5 ± 1.0 | 73.4 ± 1.0 | [1,5] shift of a group |

COC(=O)c1nccc(C(=O)O)n1

| product | reaction energy (kcal/mol) | barrier (kcal/mol) | kind |
|---|---|---|---|
| COC(=O)C1=NC2(CC=N1)OC2=O | 53.2 ± 0.9 | 78.5 ± 0.9 |  |